Calculated reactions, lowest barriers found (gas phase, no zero-point energy; reactants and products apart)

Reactions of C=CC1(F)[BH2-][SH+]1.CC1(Br)C=N1

| product | barrier (eV) | reaction energy (eV) | kind |
|---|---|---|---|
| C=CC1(F)[BH2-][S+]1/C=N\C(C)Br | 1.64 ± 0.03 | -1.80 ± 0.03 |  |
| C=CC(=S)[BH2-][N+]1=CC1(C)Br.F | 1.74 ± 0.03 | -0.72 ± 0.03 |  |
| C=CC1(F)[BH2-][S+]1C(C)(Br)N=C | 1.85 ± 0.04 | -1.55 ± 0.03 |  |

---

Reactions of NN1CC=C1C(=S)C=O

| product | barrier (eV) | reaction energy (eV) | kind |
|---|---|---|---|
| C=C/C(=N/N)C(=S)C=O | 0.91 ± 0.03 | -0.84 ± 0.03 | ring opening |
| C=CC1=C(C=O)SN1N | 1.74 ± 0.09 | -0.21 ± 0.03 | [1,5] shift of a group |
| NN1C=C/C1=C(/S)C=O | 2.05 ± 0.03 | +0.10 ± 0.03 |  |
| OC1NN2CC=C2C1=S | 2.26 ± 0.03 | +0.23 ± 0.03 |  |

---

Reactions of O=C=C(S)CCO

| product | barrier (eV) | reaction energy (eV) | kind |
|---|---|---|---|
| OC1=C(S)CCO1 | 1.87 ± 0.02 | -0.50 ± 0.02 |  |
| O=C1SC1CCO | 1.92 ± 0.02 | -0.18 ± 0.02 |  |
| O=C1OCCC1S | 2.13 ± 0.02 | -1.34 ± 0.02 |  |
| O=C[C@]1(S)C[C@@H]1O | 2.21 ± 0.02 | +0.11 ± 0.02 |  |
| C=C(S)C=O.C=O | 2.31 ± 0.02 | +0.64 ± 0.02 | loss of formaldehyde |
| O=CC(=S)CCO | 2.55 ± 0.09 | -0.10 ± 0.02 | [1,3] hydrogen shift |
| C=O.CC(S)=C=O | 4.04 ± 0.02 | +0.82 ± 0.02 | loss of formaldehyde |